Calculated reactions, lowest barriers found (gas phase, no zero-point energy; products apart; machine-learned potential)

reaction, reaction energy, barrier (kJ/mol)
C=CC(O)(F)OC>>C=CC(=O)OC.F  -23 ± 2  114 ± 2
C=CC(O)(F)OC>>C=CC(=O)F.CO  21 ± 2  173 ± 2
C=CC(O)(F)OC>>CO[C@@]1(F)O[C@@H]1C  55 ± 2  283 ± 2
C=CC(O)(F)OC>>C=C=C(F)OC.O  177 ± 2  350 ± 2
C=C[B-]1(C#[O+])SC1(F)Cl>>C=CB1SC1(F)Cl.[C-]#[O+]  32 ± 3  47 ± 3
C=C[B-]1(C#[O+])SC1(F)Cl>>C=CC(=O)B1SC1(F)Cl  56 ± 3  176 ± 3
C=C[B-]1(C#[O+])SC1(F)Cl>>O=C1CC2[S+]3[B-]12C3(F)Cl  115 ± 3  224 ± 3
C[BH2-][O+]1CC1c1ccc(Cl)cc1>>CBOCCc1ccc(Cl)cc1  -271 ± 4  137 ± 4
C[BH2-][O+]1CC1c1ccc(Cl)cc1>>CBOC(C)c1ccc(Cl)cc1  -276 ± 4  169 ± 4
C[BH2-][O+]1CC1c1ccc(Cl)cc1>>BOCC(C)c1ccc(Cl)cc1  -221 ± 4  173 ± 9
C[BH2-][O+]1CC1c1ccc(Cl)cc1>>C[BH-]1C[O+]1Cc1ccc(Cl)cc1  -64 ± 4  324 ± 4